Calculated reactions, lowest barriers found (gas phase, no zero-point energy; products apart)

C=C(Cl)C(C)(CC)OC

| product | barrier (kcal/mol) | reaction energy (kcal/mol) |
|---|---|---|
| C=O.CC/C(C)=C(\C)Cl | 46.4 ± 0.6 | 7.9 ± 0.6 |
| C=O.CC/C(C)=C(/C)Cl | 51.1 ± 0.6 | 7.7 ± 0.6 |
| C#CC(C)(CC)OC.Cl | 69.6 ± 0.6 | 30.7 ± 0.6 |
| CCC(=O)C(C)(Cl)CC | 83.4 ± 0.6 | -27.7 ± 0.6 |
| C/C=C(/C)OC.C=CCl | 89.3 ± 0.6 | 24.2 ± 0.6 |

---

CSN(C)C#CCN

| product | barrier (kcal/mol) | reaction energy (kcal/mol) |
|---|---|---|
| C=S.CN=C=CCN | 34.0 ± 0.6 | 3.9 ± 0.6 |
| CN=C=C(CN)SC | 49.3 ± 2.1 | -24.8 ± 0.6 |
| C#CN(C)SC.C=N | 79.0 ± 0.6 | 24.1 ± 0.6 |